Isomers by computed energy, kJ/mol (electronic energies, gas phase; best shapes found; from a machine-learned potential)

| isomer | energy |
|---|---|
| C=C=C1[C@H](C)C(S)=C(F)[C@H]1S | 0 |
| C=C=CC(C)/C(S)=C(/F)C=S | 64 ± 3 |
| C=C=C(CC)C(S)C(F)=C=S | 127 ± 3 |
| C=C=C1[C@H](C)C(=[SH+])[C@H](F)[C@H]1[S-] | 195 ± 9 |